Easiest reactions found, calculated (electronic energies, gas phase; reactants and products apart; closed-shell steps only)

reaction, reaction energy, barrier (kcal/mol)
C#CO/C(C=C)=N\C>>CN=C=CCC=C=O  -26.4 ± 0.6  23.4 ± 0.6
C#CO/C(C=C)=N\C>>C=C[C@]12O[C][C@H]1N2C  48.5 ± 0.6  65.9 ± 0.6
C=C1CC(=C)[C@H](C)[C@H](N)C1>>C=C(CC)CC(=C)CC=N  18.8 ± 0.7  100.8 ± 0.7
C=C1CC(=C)[C@H](C)[C@H](N)C1>>C=C(C)CC(=C)C(C)C=N  17.0 ± 0.7  103.2 ± 0.7
CN[C@](C)(CN)[C@H](C)O>>C=C(CN)C(C)O.CN  23.6 ± 0.6  78.9 ± 0.6
CN[C@](C)(CN)[C@H](C)O>>C.CNC(C)(C=O)CN  13.9 ± 0.6  90.9 ± 0.6
CN[C@](C)(CN)[C@H](C)O>>CC=O.CNC(C)CN  16.8 ± 0.6  92.4 ± 0.6
CN[C@](C)(CN)[C@H](C)O>>C.CC(=N)C(C)(O)CN  1.1 ± 0.6  102.2 ± 2.1
CC/C=C(\N)O.NC/C(O)=C\Cl>>CC/C=C(\N)O[C@H](Cl)[C@H](O)CN  -13.8 ± 0.8  62.7 ± 0.8
CCOC(Br)CCl>>Br.CCO/C=C/Cl  23.6 ± 0.5  42.8 ± 0.5
CCOC(Br)CCl>>CCBr.O=CCCl  11.0 ± 0.5  66.6 ± 0.6
CCOC(Br)CCl>>C=C.OC(Br)CCl  20.0 ± 0.5  70.4 ± 0.5
CCOC(Br)CCl>>C=C(Br)OCC.Cl  20.2 ± 0.5  70.5 ± 0.5
CCOC(Br)CCl>>CCOCC(Cl)Br  7.9 ± 0.5  73.5 ± 0.5
CB(C)B(C)O.F[Si]1=C[C]NC1>>CB(C)B(C)OC1C=[Si](F)CN1  -34.3 ± 0.8  6.4 ± 0.9
C=CCC#CO.O=C=S>>C=CCC(=C=O)C(=O)S  -28.3 ± 0.6  23.1 ± 0.7
C=CCC#CO.O=C=S>>C=CCC(=C=O)C(O)=S  -28.3 ± 0.6  26.4 ± 0.6
C=CCC#CO.O=C=S>>C=CC=C=C(O)C(=O)S  -10.5 ± 0.6  33.1 ± 0.6
C=CCC#CO.O=C=S>>O=C(S)C/C=C/C#CO  3.2 ± 0.6  42.6 ± 0.6
C=CCC#CO.O=C=S>>C=CCC#COC(=O)S  8.0 ± 0.6  44.0 ± 0.6
C=CCC#CO.O=C=S>>C=CCC(=C=O)SC=O  -18.3 ± 0.7  45.2 ± 0.8
C=CCC#CO.O=C=S>>C=CCC#COC(O)=S  14.4 ± 0.6  51.9 ± 0.6
C[C@H]1C(=N)[C@H]1F.Cc1ccns1>>C=C1SN=C[C@H]1[C@]1(N)[C@@H](F)[C@H]1C  -11.4 ± 0.8  31.4 ± 0.9
C[C@H]1C(=N)[C@H]1F.Cc1ccns1>>C[C@@H]1C(F)=C1N[C@]1(C)CC=NS1  17.5 ± 0.8  64.8 ± 0.8